Loss of ethylene, calculated (gas phase, no zero-point energy; products apart; closed-shell steps only; ±3 kJ/mol)

reaction energy, barrier in kJ/mol
- C=C(CNCC)SOCO → C=C.C=C(CN)SOCO: 88, 311
- C=CC(=O)CCCNS → C=C.O=C1CCCN1S: -9, 370
- CCN(C#N)CCN → C=C.N=C=NCCN: 111, 242
- CCNC(=O)B(C)O → C=C.CB(O)C(N)=O: 95, 390
- CCC(=C=O)N[SiH3] → C=C.OC#CN[SiH3]: 232, 285
- C=C[C@@]1(CC)C[C@@H](N)NNS1 → C/C=C1\CC(N)NNS1.C=C: 109, 256
- CCN(O)C(=S)O/C=C\O → C=C.O/C=C\OC(=S)NO: 117, 349
- CCO/C(N)=C/F → C=C.NC(=O)CF: -43, 158
- CCN(C=O)CC(C)=N → C=C.CC(=N)C/N=C/O: 147, 271
- C=C(CN)C(N)CC → C/C(=C\N)CN.C=C: 92, 253